NCOc1ccccc1 with 5 partners: lowest computed barriers found (gas phase, electronic energies; relative to the pair in contact; products in contact; from a machine-learned potential, ±0.8 kcal/mol)

| partner | products | barrier (kcal/mol) | reaction energy (kcal/mol) |
|---|---|---|---|
| fluoride | C=N.F.[O-]c1ccccc1 | 1.6 | -11.6 |
| methaniminium | C=N.[NH3+]COc1ccccc1 | 1.8 | +0.2 |
| hydroperoxide ion | OO.[NH-]COc1ccccc1 | 2.4 | +0.1 |
| methoxide | C=N.CO.[O-]c1ccccc1 | 2.8 | -14.3 |
| chloride | NCCl.[O-]c1ccccc1 | 28.7 | +22.6 |